Computed reactions and their energies (electronic energies, gas phase; products apart, ions in contact; closed-shell steps only; ±0.7 kcal/mol)

product, reaction energy (kcal/mol)

# CN(C)C(C#N)CBr
C[N+]1(C)CC1C#N.[Br-]	42.7
Br.C=C(C#N)N(C)C	13.6
C=NC.N=C=CCBr	39.0
CN(C)[C@H]1C(=N)[C@@H]1Br	38.8

# C=CC(C#N)Cc1ccc(Cl)cc1
C=C1[C@H]2C=C(CC=C2Cl)C[C@H]1C#N	63.6

# CC(=O)CCC(C#N)C=O
CC1(O)CCC(C=O)=C=N1	40.1
CC(=O)CC/C(C#N)=C/O	0.6
C=C(O)CCC(C#N)C=O	13.2
C/C(O)=C/CC(C#N)C=O	8.9
CC1=CCC(C=O)C(=N)O1	5.6